Computed reactions, easiest found (gas phase, no zero-point energy; reactants and products apart; closed-shell steps only)

reaction, barrier, reaction energy (kcal/mol)
Br.C[Si](C)(Cl)CC(F)F>>C[Si](C)(Cl)CC(F)Br.F,37.9 ± 0.6,1.1 ± 0.6
Br.C[Si](C)(Cl)CC(F)F>>C.C[Si](Cl)(Br)CC(F)F,45.4 ± 0.6,-24.1 ± 0.6
C[SiH2]SN(S)CN>>C[SiH2]NCN(S)S,32.1 ± 0.5,2.9 ± 0.5
C[SiH2]SN(S)CN>>C[SiH]1NCN(S)S1.[H][H],46.0 ± 0.5,-1.4 ± 0.5
C[SiH2]SN(S)CN>>C[SiH2]S.NCN=S,49.2 ± 0.5,18.8 ± 2.1
C[SiH2]SN(S)CN>>C[SiH]([S-])[NH+](S)CN,51.1 ± 0.5,-27.1 ± 0.5
C[SiH2]SN(S)CN>>C[SiH](S)N(S)CN,51.8 ± 2.1,-38.7 ± 0.5
C#CC[Si](C)(C)Cl.FB(F)F>>C#CC[Si](C)(C)F.FB(F)Cl,27.8 ± 0.8,6.6 ± 0.8
C#CC[Si](C)(C)Cl.FB(F)F>>C[Si](C)(Cl)C/C(F)=C/B(F)F,29.5 ± 0.8,-0.6 ± 0.8
C#CC[Si](C)(C)Cl.FB(F)F>>C[Si](C)(Cl)C/C(=C/F)B(F)F,36.2 ± 0.8,6.0 ± 0.8
C[C@H]1C[C@@](C)(S)C1>>CC(=S)CC(C)C,64.8 ± 0.5,-7.4 ± 0.5
C[C@H]1C[C@@](C)(S)C1>>CC1=CC(C)C1.S,66.5 ± 0.5,24.0 ± 0.5
C[C@H]1C[C@@](C)(S)C1>>C[C@@H]1C[C@]1(C)CS,74.5 ± 2.1,4.3 ± 0.5
C[C@H]1C[C@@](C)(S)C1>>C.CC1CC(=S)C1,81.6 ± 0.5,17.4 ± 0.5